Calculated start, saddle point and product (gas phase, electronic energies; ±0.02 eV)

CN(C)NC(=S)NCF → CN(C)/N=C(/S)NCF ([1,3] hydrogen shift)

Start (Å)
N 1.52 0.09 0.58
C 0.69 1.15 0.40
S 1.05 2.73 0.77
N -0.50 0.83 -0.16
C 2.71 0.15 1.34
F 2.46 -0.13 2.68
N -0.85 -0.48 -0.48
C -2.04 -0.87 0.26
C -1.04 -0.60 -1.92
H 1.11 -0.81 0.36
H -1.13 1.60 -0.35
H 3.12 1.15 1.28
H 3.41 -0.60 0.99
H -1.84 -0.80 1.32
H -2.29 -1.90 0.01
H -2.90 -0.23 0.02
H -0.12 -0.34 -2.43
H -1.85 0.05 -2.28
H -1.29 -1.63 -2.16

Saddle point (Å), 1.51 eV above the start
N 1.58 -0.02 0.56
C 0.68 0.96 0.37
S 0.84 2.65 0.67
N -0.51 0.78 -0.16
C 2.75 0.13 1.35
F 2.49 -0.10 2.69
N -0.89 -0.55 -0.50
C -2.11 -0.88 0.23
C -1.11 -0.60 -1.94
H 1.22 -0.95 0.38
H -0.59 2.15 -0.01
H 3.11 1.15 1.25
H 3.50 -0.59 1.04
H -1.92 -0.82 1.29
H -2.40 -1.89 -0.03
H -2.93 -0.19 -0.03
H -0.19 -0.34 -2.46
H -1.90 0.09 -2.25
H -1.40 -1.62 -2.21

Product (Å), 0.55 eV from the start
N 1.51 0.08 0.40
C 0.50 1.01 0.28
S 0.90 2.68 0.69
N -0.68 0.76 -0.16
C 2.62 0.25 1.25
F 2.29 0.10 2.59
N -0.84 -0.66 -0.44
C -2.05 -1.08 0.25
C -1.02 -0.77 -1.89
H 1.13 -0.85 0.26
H -0.30 3.10 0.30
H 3.04 1.24 1.14
H 3.36 -0.51 1.02
H -1.90 -0.98 1.32
H -2.23 -2.13 0.02
H -2.91 -0.48 -0.05
H -0.12 -0.43 -2.39
H -1.87 -0.16 -2.23
H -1.20 -1.81 -2.13

Changing bonds at start, saddle and product (Å; atoms numbered as listed): N4–H11 1.01, 1.38, 2.42; S3–H11 2.70, 1.65, 1.34


CSN/C(Cl)=C\N → CS.N=CC(=N)Cl (loss of methanethiol)

Start (Å)
C -0.78 0.02 2.18
S 0.49 0.93 1.28
N -0.35 1.20 -0.19
C 0.20 0.73 -1.39
Cl 0.42 1.94 -2.61
C 0.53 -0.54 -1.66
N 0.34 -1.60 -0.77
H -1.63 0.66 2.39
H -1.09 -0.85 1.62
H -0.32 -0.28 3.12
H -0.67 2.16 -0.27
H 0.94 -0.77 -2.63
H 0.87 -2.42 -1.03
H 0.55 -1.36 0.19

Saddle point (Å), 1.28 eV above the start
C -0.56 -0.06 2.36
S 1.02 0.37 1.60
N -0.78 0.91 -0.44
C -0.27 0.70 -1.59
Cl -0.07 1.90 -2.85
C 0.42 -0.54 -1.83
N 0.63 -1.28 -0.78
H -1.19 0.82 2.48
H -1.08 -0.79 1.74
H -0.37 -0.50 3.34
H -1.07 1.87 -0.30
H 0.83 -0.78 -2.80
H 1.24 -2.08 -0.91
H 0.73 -0.74 0.23

Product (Å), 0.13 eV from the start
C -0.48 -0.33 2.70
S 1.26 -0.13 2.25
N -0.83 1.06 -0.59
C -0.33 0.88 -1.72
Cl -0.30 2.08 -3.01
C 0.33 -0.40 -2.14
N 0.82 -1.17 -1.25
H -1.11 0.28 2.07
H -0.78 -1.37 2.62
H -0.58 -0.02 3.73
H -1.22 2.00 -0.48
H 0.36 -0.58 -3.21
H 1.23 -1.99 -1.69
H 1.11 -0.48 0.96

Bond lengths, start to saddle to product (Å; atoms in order): S2–N3 1.71, 2.78, 3.72; N7–H14 1.01, 1.15, 2.34; S2–H14 2.54, 1.78, 1.34